Calculated reactions, lowest barriers found (gas phase, no zero-point energy; relative to separate molecules; products apart, ions in contact; closed-shell steps only; machine-learned potential)

Start: CC#COC(C)NC
* C/C=N/C.CC=C=O, activation energy 16.4 ± 0.6 kcal/mol   reaction energy -12.4 ± 0.6 kcal/mol
* C/C=N\C.CC=C=O, activation energy 17.0 ± 0.6 kcal/mol   reaction energy -8.8 ± 0.6 kcal/mol
* C=CNC.CC=C=O, activation energy 25.3 ± 0.6 kcal/mol   reaction energy -7.9 ± 0.6 kcal/mol
Start: O=C(O)C(=O)CC(F)F
* O=C1OC1(O)CC(F)F, activation energy 37.8 ± 0.6 kcal/mol   reaction energy 29.5 ± 0.6 kcal/mol
* O=C(O)CC(F)F.[C-]#[O+], activation energy 57.0 ± 0.6 kcal/mol   reaction energy -1.1 ± 0.6 kcal/mol
* F.O=C(O)C(=O)/C=C/F, activation energy 67.0 ± 0.6 kcal/mol   reaction energy 21.0 ± 0.6 kcal/mol
* F.O=C(O)C(=O)/C=C\F, activation energy 68.2 ± 0.6 kcal/mol   reaction energy 23.4 ± 0.6 kcal/mol
* O=C(O)/C(O)=C/C(F)F, activation energy 74.6 ± 0.6 kcal/mol   reaction energy 3.5 ± 0.6 kcal/mol
* C=CF.O=C(O)F.[C-]#[O+], activation energy 76.0 ± 0.6 kcal/mol   reaction energy 25.6 ± 0.6 kcal/mol
* O=C=O.O=CCC(F)F, activation energy 79.4 ± 0.6 kcal/mol   reaction energy -5.3 ± 0.6 kcal/mol
Start: C/N=N\C(=S)SC1(O)CN1
* C=N/N=C(\S)SC1(O)CN1, activation energy 29.8 ± 0.8 kcal/mol   reaction energy -12.1 ± 0.7 kcal/mol
* C/N=N\C(=S)S.OC1=NC1, activation energy 34.2 ± 0.7 kcal/mol   reaction energy 28.0 ± 0.7 kcal/mol
* C/N=N\C(=S)SCC(=N)O, activation energy 37.2 ± 0.7 kcal/mol   reaction energy -28.5 ± 0.7 kcal/mol
* C/N=N\C(=S)SC(=O)CN, activation energy 45.9 ± 0.7 kcal/mol   reaction energy -20.8 ± 0.7 kcal/mol
* C/N=N\C(=S)SC1=NC1.O, activation energy 68.3 ± 0.7 kcal/mol   reaction energy 23.4 ± 0.7 kcal/mol
Start: CCC(O)N(N)CC
* CCC=O.CCNN, activation energy 41.8 ± 0.6 kcal/mol   reaction energy 15.2 ± 0.6 kcal/mol
* C/C=N/C(O)CC.N, activation energy 77.5 ± 0.6 kcal/mol   reaction energy -12.2 ± 0.6 kcal/mol
* CC.CCN(N)C=O, activation energy 78.2 ± 0.6 kcal/mol   reaction energy -2.0 ± 0.6 kcal/mol
Start: CCC1C=C(C)C=C1N
* CCC1=C(N)C=C(C)C1, activation energy 34.4 ± 0.6 kcal/mol   reaction energy -0.7 ± 0.6 kcal/mol
* CCC1(N)C=CC(C)=C1, activation energy 48.1 ± 0.6 kcal/mol   reaction energy 6.8 ± 0.6 kcal/mol
* CCC1C=C(N)C=C1C, activation energy 53.6 ± 0.7 kcal/mol   reaction energy 0.3 ± 0.6 kcal/mol
* CC1=C[C@]2(N)[C@@H](C)[C@@H]2C1, activation energy 71.6 ± 0.6 kcal/mol   reaction energy 12.5 ± 0.6 kcal/mol
* CC1=C[C@H](N)[C@H]2[C@H](C)[C@@H]12, activation energy 82.0 ± 2.1 kcal/mol   reaction energy 12.6 ± 0.6 kcal/mol
Start: CC1(O)CCCN1O
* CC(=O)CCCNO, activation energy 42.9 ± 0.6 kcal/mol   reaction energy 7.9 ± 0.6 kcal/mol
* CC1(O)CCC[NH+]1[O-], activation energy 44.0 ± 0.6 kcal/mol   reaction energy 12.8 ± 0.6 kcal/mol
* CC1=CCCN1O.O, activation energy 59.0 ± 0.6 kcal/mol   reaction energy 16.8 ± 0.6 kcal/mol
* CC1(O)CCC=N1.O, activation energy 63.0 ± 0.6 kcal/mol   reaction energy -24.5 ± 0.6 kcal/mol
* C=C(O)CCCNO, activation energy 73.9 ± 0.6 kcal/mol   reaction energy 20.0 ± 0.6 kcal/mol
* C=C1CCCN1O.O, activation energy 75.4 ± 0.6 kcal/mol   reaction energy 19.2 ± 0.6 kcal/mol
* CCCN(O)C(C)=O, activation energy 90.5 ± 0.6 kcal/mol   reaction energy -4.3 ± 0.6 kcal/mol
Start: C/C(CCF)=C1/N[SiH2]1
* C/C(CCF)=C1/[NH2+][SiH-]1, activation energy 48.5 ± 0.6 kcal/mol   reaction energy 10.5 ± 0.6 kcal/mol
* CC(CCF)C1=N[SiH2]1, activation energy 70.7 ± 0.6 kcal/mol   reaction energy -5.2 ± 0.6 kcal/mol
* C/C(=C/N=[SiH2])CCF, activation energy 71.6 ± 0.6 kcal/mol   reaction energy -0.2 ± 0.6 kcal/mol
* C=C(C)C1=N[SiH2]1.CF, activation energy 71.6 ± 0.6 kcal/mol   reaction energy 17.8 ± 0.6 kcal/mol
Start: CC1(C(O)=C=O)C[SiH2]1
* CC(=C=C=O)C[SiH2]O, activation energy 29.5 ± 0.6 kcal/mol   reaction energy -52.5 ± 0.6 kcal/mol
* C[C@]1([C@@H](O)C#[O+])C[SiH-]1, activation energy 54.0 ± 0.6 kcal/mol   reaction energy 37.0 ± 2.1 kcal/mol
Start: C[Si@H]1CN[C@@]1(Cl)CN
* C[SiH]1C[NH+]=C1CN.[Cl-], activation energy 15.5 ± 0.6 kcal/mol   reaction energy 7.9 ± 0.6 kcal/mol
* C[Si]1=C(CN)NC1.Cl, activation energy 31.7 ± 0.6 kcal/mol   reaction energy 39.7 ± 0.6 kcal/mol
* C=C(Cl)NC[SiH](C)N, activation energy 46.0 ± 0.6 kcal/mol   reaction energy -20.2 ± 0.6 kcal/mol
Start: FC#CC1OO1.FC1C=CC1=S
* O=CC#CF.O=S=C1C=CC1F, activation energy 4.2 ± 0.8 kcal/mol   reaction energy -57.6 ± 0.9 kcal/mol
* FC1=C(C2OO2)SC2=C[C@H]1[C@H]2F, activation energy 27.5 ± 0.8 kcal/mol   reaction energy -25.1 ± 0.8 kcal/mol
* FC1=CC(/C(F)=C/C2OO2)C1=S, activation energy 32.5 ± 0.8 kcal/mol   reaction energy -62.8 ± 0.8 kcal/mol
Start: CP(O)OC1CCCN1
* CP=O.OC1CCCN1, activation energy 40.5 ± 0.6 kcal/mol   reaction energy 37.9 ± 0.6 kcal/mol
* C.O=POC1CCCN1, activation energy 61.7 ± 0.6 kcal/mol   reaction energy 2.0 ± 0.6 kcal/mol
* C=POC1CCCN1.O, activation energy 66.9 ± 0.6 kcal/mol   reaction energy 40.8 ± 0.6 kcal/mol
* C=NC(CC)OP(C)O, activation energy 104.0 ± 0.7 kcal/mol   reaction energy 12.5 ± 0.6 kcal/mol
* CCC/N=C\OP(C)O, activation energy 104.9 ± 0.6 kcal/mol   reaction energy 8.7 ± 0.6 kcal/mol
* CCC/N=C/OP(C)O, activation energy 107.5 ± 0.6 kcal/mol   reaction energy 4.6 ± 0.6 kcal/mol
Start: C=C1NNSC1=O
* C=C(N=N)C(=O)S, activation energy 40.8 ± 0.5 kcal/mol   reaction energy 5.7 ± 0.5 kcal/mol
* Cc1n[nH]sc1=O, activation energy 59.8 ± 0.5 kcal/mol   reaction energy -21.4 ± 0.5 kcal/mol
* C=C(C=O)/N=[NH+]\[S-], activation energy 75.6 ± 0.6 kcal/mol   reaction energy 20.6 ± 0.5 kcal/mol
* Cc1[nH+]nsc1[O-], activation energy 77.9 ± 2.1 kcal/mol   reaction energy -15.5 ± 0.5 kcal/mol
* CC12NN1SC2=O, activation energy 86.9 ± 0.5 kcal/mol   reaction energy 16.7 ± 0.5 kcal/mol
* C=C1NN2SC12O, activation energy 93.7 ± 0.5 kcal/mol   reaction energy 37.9 ± 0.5 kcal/mol